Loss of formaldehyde, calculated barrier and reaction energy (electronic energies, gas phase; products apart; closed-shell steps only; ±3 kJ/mol)

(barrier, reaction energy; kJ/mol)
CNC(S)C(C)(C)CO | C=O.CNC(S)C(C)C | 388 | 85
C=C(N)C1(OC)OC1=S | C/C(N)=C1/OC1=S.C=O | 272 | 105
C[C@@H]1O[C@@H](Cl)N(CO)C1=O | C=O.C[C@@H]1O[C@@H](Cl)N=C1O | 133 | 129
C/C=C(/CNC)OCO | C/C=C(\O)CNC.C=O | 207 | 50
C#C/C(=N/CO)C(=O)OC | C#CC(=N)C(=O)OC.C=O | 195 | 64
C/C=N/C(N)(CC)CO | C=O.CC/N=C(\N)CC | 210 | 61